Loss of carbon monoxide: 8 computed examples (gas phase, no zero-point energy; products apart; closed-shell steps only; from a machine-learned potential)

barrier, reaction energy in kcal/mol
- CN1CC(C(=O)Br)CO1 → CN1CC(Br)CO1.[C-]#[O+]: 78.8 ± 0.7, +10.7 ± 0.6
- CC[C@@H]1CC(=O)[C@H]2C[C@@]2(C)C1 → CC[C@@H]1C[C@H]2C[C@@]2(C)C1.[C-]#[O+]: 113.6 ± 2.1, +10.2 ± 0.4
- CC1(C)CCC(C=O)C1 → CC1(C)CCCC1.[C-]#[O+]: 83.7 ± 0.4, +1.6 ± 0.4
- CS/C=C/C(=O)CN(C)C → CS/C=C/CN(C)C.[C-]#[O+]: 104.0 ± 0.7, +10.0 ± 0.7
- C=CC(=O)CC=O → C=CC(=C)O.[C-]#[O+]: 43.1 ± 0.3, +7.3 ± 0.3
- C/C=C/C(=O)C[Si](C)(C)C → C/C=C/C[Si](C)(C)C.[C-]#[O+]: 115.2 ± 2.1, +10.3 ± 0.7
- CC(C)C(=O)C(C)(C)F → CC(C)C(C)(C)F.[C-]#[O+]: 97.5 ± 2.1, +4.7 ± 0.6
- CC(O)(C#N)C=O → CC(O)=C=N.[C-]#[O+]: 54.3 ± 0.5, +28.6 ± 0.5